Isomers, calculated energies in kJ/mol (gas phase, electronic energies; best shapes found; from a machine-learned potential)

| isomer | energy |
|---|---|
| N/N=C/C#CSC#CF | 0 |
| N=NC=C=CSC#CF | 14 ± 3 |
| N=NCC#CSC#CF | 31 ± 3 |

---

| isomer | energy |
|---|---|
| O=C(F)N1CC1=C=S | 0 |
| FC12ON1CC2=C=S | 181 ± 2 |
| FC1=C(C#[S+])C[N-]O1 | 230 ± 9 |

---

| isomer | energy |
|---|---|
| OC1=CCOC=N1 | 0 |
| OC1=N[C@@H]2OC[C@H]12 | 128 ± 2 |
| O[C@@]12N=C[C@@H]1CO2 | 148 ± 2 |

---

| isomer | energy |
|---|---|
| CCC1=C[C@@H](C)C[C@@H](C)O1 | 0 |
| CC/C=C1/O[C@H](C)C[C@@H]1C | 27 ± 2 |
| CCC#C[C@@H](C)C[C@@H](C)O | 121 ± 2 |
| CC/C=C1/[C@@H]([C@@H](C)O)[C@@H]1C | 147 ± 2 |

---

| isomer | energy |
|---|---|
| N#CC1N[SiH2]1 | 0 |
| [c-]1c[siH][nH][nH+]1 | 184 ± 2 |
| C1=C[SiH2]NN=1 | 206 ± 2 |
| N=[N+]=CC=[SiH-] | 256 ± 2 |

---

| isomer | energy |
|---|---|
| CC#CC(CC)N=C=NC | 0 |
| CC#C[C@@H]1N=C(NC)[C@@H]1C | 6 ± 3 |
| C=C=C=CC(C)C(=N)NC | 12 ± 3 |
| C=CC(C#CC)/N=C/NC | 16 ± 3 |
| CC#C/C=N\C(=C\C)NC | 33 ± 3 |

---

| isomer | energy |
|---|---|
| C1C[C@@H]2SCC[C@@H]2O1 | 0 |
| C[C@@H]1S[C@H]2CCO[C@@H]12 | 52 ± 2 |
| C[C@H]1S[C@H]2CCO[C@H]21 | 54 ± 2 |
| C/C=C/C(S)CC=O | 81 ± 2 |
| C=C[C@@H]1OCC[C@@H]1S | 95 ± 2 |
| C[C@@H]1[C@@H]2O[C@H]1C[C@@H]2S | 123 ± 2 |
| C/C=C/OCCC=S | 147 ± 2 |
| C/C=C\OCCC=S | 149 ± 2 |
| C/C=C\OC/C=C/S | 156 ± 2 |
| C=CC(C=S)OCC | 162 ± 2 |
| C=CCOCCC=S | 169 ± 2 |
| C=C=CC(S)CCO | 174 ± 2 |

---

| isomer | energy |
|---|---|
| C=N[C@@]1(C)C[C@H](C)CS1 | 0 |
| C=CCC1(C)NCCS1 | 28 ± 3 |
| C=CCC/N=C(/C)SC | 72 ± 3 |
| C=CCC(C)(N=C)SC | 98 ± 3 |

---

| isomer | energy |
|---|---|
| C=C([O-])CCO | 0 |
| C/C([O-])=C\CO | 24 ± 1 |
| CC(=O)CC[O-] | 47 ± 1 |
| CC([O-])CC=O | 59 ± 1 |

---

| isomer | energy |
|---|---|
| C/C=C1/[SiH2][SiH](N)OC1=O | 0 |
| C=CC(=C=O)[SiH2][SiH](N)O | 66 ± 3 |
| CCC(=C=O)[SiH2][Si](N)=O | 74 ± 3 |
| C/C=C(\C=O)[SiH2][Si](N)=O | 93 ± 3 |